Easiest reactions found, calculated (gas phase, no zero-point energy; products apart; machine-learned potential, ±3 kJ/mol)

# CC1([C@@]2(N)O[C@H](F)O2)CC1

| product | barrier (kJ/mol) | reaction energy (kJ/mol) |
|---|---|---|
| CC1(C(N)=O)CC1.O=CF | 75 | -63 |